Partners for C=NC: lowest calculated barriers found (electronic energies, gas phase; relative to separate molecules; from a machine-learned potential)

| partner | products | barrier (kJ/mol) | reaction energy (kJ/mol) |
|---|---|---|---|
| phosphoric acid | CNCOP(=O)(O)O | -17 ± 2 | -62 ± 2 |
| hydrogen chloride | CNCCl | 34 ± 1 | -77 ± 1 |
| diazomethane | CN1CCN=N1 | 66 ± 2 | -123 ± 2 |
| nitrone | C=[N+](C)CN(C)[O-] | 87 ± 2 | 63 ± 9 |
| N,N-dimethylvinylamine | C=NCCCN(C)C | 141 ± 2 | -85 ± 2 |
| hydrogen cyanide | C=NCC=N | 149 ± 2 | -36 ± 2 |